Calculated reaction path (electronic energies, gas phase; machine-learned potential, ±2 kJ/mol)

C1CC(N2CC2)CO1 → [CH-]1C[NH+]1C1CCOC1 ([1,2] hydrogen shift)

Start (Å)
C -0.82 1.70 -1.27
C -0.61 0.22 -1.00
C -0.37 0.24 0.51
N 0.30 -0.86 1.18
C 1.42 -1.51 0.50
C 0.11 -2.20 0.65
C 0.43 1.54 0.68
O 0.09 2.38 -0.42
H -1.85 1.99 -1.03
H -0.61 1.99 -2.30
H -1.47 -0.39 -1.29
H 0.27 -0.13 -1.54
H -1.34 0.35 1.00
H 1.69 -1.17 -0.49
H 2.25 -1.77 1.15
H -0.01 -2.98 1.38
H -0.48 -2.31 -0.25
H 0.20 2.04 1.62
H 1.50 1.32 0.65

Saddle point (Å), 284 kJ/mol above the start
C -0.72 1.74 -1.23
C -0.54 0.24 -1.01
C -0.30 0.23 0.50
N 0.30 -0.93 1.16
C 1.50 -1.91 0.27
C 0.10 -2.27 0.63
C 0.55 1.48 0.70
O 0.21 2.37 -0.35
H -1.74 2.05 -0.98
H -0.50 2.05 -2.24
H -1.41 -0.33 -1.32
H 0.34 -0.11 -1.54
H -1.27 0.36 0.99
H 1.51 -1.46 -0.72
H 1.42 -0.96 1.33
H -0.08 -3.02 1.39
H -0.65 -2.29 -0.16
H 0.35 1.96 1.66
H 1.61 1.23 0.64

Product (Å), 210 kJ/mol from the start
C -0.38 1.53 -1.30
C -1.00 0.27 -0.70
C -0.34 0.18 0.68
N 0.64 -0.91 0.82
C 1.56 -1.53 -0.27
C 0.39 -2.26 0.31
C 0.39 1.54 0.81
O -0.16 2.38 -0.18
H -1.03 2.05 -2.00
H 0.57 1.30 -1.79
H -2.07 0.39 -0.58
H -0.81 -0.62 -1.31
H -1.09 0.05 1.46
H 1.23 -1.04 -1.20
H 1.11 -0.89 1.72
H 0.57 -3.06 1.03
H -0.58 -2.34 -0.17
H 0.24 2.02 1.78
H 1.46 1.38 0.64

Bond lengths, start to saddle to product (Å; atoms in order): C5–H15 1.08, 1.42, 2.14; N4–H15 2.15, 1.14, 1.01